Calculated relative energies of isomers, kJ/mol (gas phase, no zero-point energy; best shapes found; machine-learned potential)

CO[C@@H](C=N)[C@@H](N)Br < CO[C@@H]1[C@H](Br)[C@H]1NN < CO[C@H]1[C-](N[NH3+])[C@H]1Br
0, 182 ± 2, 449 ± 2

C=C/N=C1\CCC=CN1N < C/C=N/C1=[N+](N)[CH-]C=CC1 < C=C[N-]C1=CCCC=[N+]1N
0, 87 ± 3, 151 ± 3

N=C(CC=O)C(=S)Cl < S=C(Cl)C1=CCON1 ≈ C=C/C(=[NH+]\[O-])C(=S)Cl < [S-]/C(Cl)=C1\C=CO[NH2+]1 < ClS[C]C1=CCON1 < [SH+]=C(Cl)C1=CCO[N-]1
0, 157 ± 2, 157 ± 2, 259 ± 2, 269 ± 2, 315 ± 9

CC[C@@H]1C[C@@]2(C)C=NC[C@@H]12 < C=NC/C(C)=C\C(=C)CC < C=NCC1(C)C=C(CC)C1
0, 86 ± 3, 109 ± 3